Easiest reactions found, calculated (gas phase, electronic energies; reactants and products apart; closed-shell steps only; machine-learned potential)

From C/C=C(/O)N=S.CSc1nc(Br)co1
1. C/C=C(/O)N1S[C@]2(SC)N=C(Br)[C@H]1O2; Ea = 13.2 ± 1.0 kcal/mol, reaction energy -9.0 ± 1.0 kcal/mol  ([4+2] cycloaddition)
2. CS[C@]12OC=C(Br)N1SN=C(O)[C@H]2C; Ea = 26.2 ± 1.0 kcal/mol, reaction energy -24.5 ± 1.0 kcal/mol  ([4+2] cycloaddition)
3. CC/C(O)=N/Sc1oc(SC)nc1Br; Ea = 33.3 ± 1.0 kcal/mol, reaction energy -40.1 ± 1.0 kcal/mol  (addition)
4. C=C/C(O)=[N+](/[S-])[C@H]1OC(SC)=N[C@@H]1Br; Ea = 36.9 ± 1.1 kcal/mol, reaction energy -29.8 ± 1.0 kcal/mol  (addition)


From C=C=C=NCC.N=C(N)C(=O)F
1. C=CC(=N/CC)/N=C(/N)C(=O)F; Ea = 35.1 ± 0.8 kcal/mol, reaction energy -43.4 ± 0.8 kcal/mol  (addition)


From C[C@H]1[C@H](F)[C@]12C=N2
1. C=CC(F)C1=NC1; Ea = 55.1 ± 0.5 kcal/mol, reaction energy -17.2 ± 0.5 kcal/mol


From OC(Br)O/C(=C/F)OCS
1. O=C(CF)OCS.O=CBr; Ea = 24.1 ± 0.7 kcal/mol, reaction energy -22.4 ± 0.7 kcal/mol
2. Br.O=CO/C(=C/F)OCS; Ea = 26.8 ± 0.7 kcal/mol, reaction energy +0.8 ± 0.7 kcal/mol  (loss of hydrogen bromide)
3. C=S.O=C(CF)OC(O)Br; Ea = 32.5 ± 0.7 kcal/mol, reaction energy -8.6 ± 0.7 kcal/mol
4. C=S.O/C(=C\F)OC(O)Br; Ea = 47.1 ± 0.7 kcal/mol, reaction energy +18.4 ± 0.7 kcal/mol
5. O/C(=C/F)OCS.O=CBr; Ea = 51.6 ± 0.7 kcal/mol, reaction energy +9.1 ± 0.7 kcal/mol


From C/C(O)=C(/O)C1CN1
1. C=[NH+][CH-]/C(O)=C(\C)O; Ea = 45.9 ± 0.6 kcal/mol, reaction energy +18.6 ± 0.6 kcal/mol  (ring opening)
2. CC(O)/C(O)=C\C=N; Ea = 56.7 ± 2.1 kcal/mol, reaction energy -12.9 ± 0.6 kcal/mol
3. C=NC/C(O)=C(\C)O; Ea = 70.0 ± 0.6 kcal/mol, reaction energy -6.3 ± 0.6 kcal/mol
4. C/N=C/C(O)=C(\C)O; Ea = 71.4 ± 0.6 kcal/mol, reaction energy -18.1 ± 0.6 kcal/mol


From FC1=C[C@@H]2C[C@H]1C2
1. FC1=CC[C@H]2C[C@@H]12; Ea = 37.1 ± 2.1 kcal/mol, reaction energy -20.2 ± 0.5 kcal/mol  ([1,3] shift of a group)


From N[C@H]1SC[C@@]1(Cl)/C(N=O)=N/S
1. N=CC(Cl)(CS)/C(N=O)=N/S; Ea = 30.1 ± 2.1 kcal/mol, reaction energy -0.5 ± 2.1 kcal/mol


From C#CCC1=CC1.OC1(F)NS1
1. C=C(CC1=CC1)OC1(F)NS1; Ea = 46.4 ± 0.8 kcal/mol, reaction energy -28.0 ± 0.8 kcal/mol  (addition)
2. C=C(CC1=CC1)N1SC1(O)F; Ea = 50.2 ± 0.8 kcal/mol, reaction energy -35.2 ± 0.8 kcal/mol  (addition)


From CCC=C=CN(N)P
1. CC/C=C/[CH-][N+](N)=P; Ea = 21.1 ± 0.6 kcal/mol, reaction energy -7.2 ± 0.6 kcal/mol  ([1,4] hydrogen shift)
2. CCC=C=CN([NH3+])[PH-]; Ea = 44.9 ± 0.6 kcal/mol, reaction energy +39.8 ± 0.6 kcal/mol  ([1,3] hydrogen shift)


From CC#CCC(N)(Cl)CO
1. CC#CCC(=N)CO.Cl; Ea = 23.9 ± 0.6 kcal/mol, reaction energy +17.6 ± 0.6 kcal/mol  (loss of hydrogen chloride)
2. C=C=CC.N=C(Cl)CO; Ea = 57.8 ± 0.6 kcal/mol, reaction energy +23.4 ± 0.7 kcal/mol
3. C/C=C1\CC(N)(Cl)CO1; Ea = 71.2 ± 0.6 kcal/mol, reaction energy -19.3 ± 0.6 kcal/mol
4. CC1=CCC(N)(Cl)CO1; Ea = 84.1 ± 0.6 kcal/mol, reaction energy -26.2 ± 0.6 kcal/mol


From CO[SiH2]C1(O)CN1CN
1. [CH2-]/[N+](CN)=C(/O)[SiH2]OC; Ea = 33.5 ± 0.6 kcal/mol, reaction energy +21.4 ± 0.6 kcal/mol  (ring opening)
2. [CH2-]/[N+](CN)=C(\O)[SiH2]OC; Ea = 47.4 ± 0.6 kcal/mol, reaction energy +17.0 ± 0.6 kcal/mol  (ring opening)
3. CO/[SiH]=C(\O)CNCN; Ea = 55.9 ± 0.6 kcal/mol, reaction energy +14.9 ± 0.6 kcal/mol
4. C=N.CO[SiH2]C1(O)CN1; Ea = 63.9 ± 0.6 kcal/mol, reaction energy +21.1 ± 0.6 kcal/mol
5. CO[SiH2]C(=O)N(C)CN; Ea = 78.3 ± 0.6 kcal/mol, reaction energy -30.7 ± 0.6 kcal/mol
6. CO[SiH2]/C(CO)=N/CN; Ea = 78.6 ± 2.1 kcal/mol, reaction energy -7.4 ± 0.6 kcal/mol


From CC=C=NCC(C)S
1. C=C(C)S.CCC#N; Ea = 39.8 ± 0.6 kcal/mol, reaction energy -9.1 ± 0.6 kcal/mol
2. C=N/C=C\C.CC=S; Ea = 43.0 ± 0.6 kcal/mol, reaction energy +16.9 ± 0.6 kcal/mol
3. C/C=C1\NCC(C)S1; Ea = 45.4 ± 0.7 kcal/mol, reaction energy -23.3 ± 0.6 kcal/mol
4. CCC1=NCC(C)S1; Ea = 45.5 ± 0.6 kcal/mol, reaction energy -35.4 ± 0.6 kcal/mol
5. C=CS.C=N/C=C\C; Ea = 57.8 ± 0.6 kcal/mol, reaction energy +19.6 ± 0.6 kcal/mol
6. C=CCN=C=CC.S; Ea = 74.8 ± 0.6 kcal/mol, reaction energy +24.1 ± 0.6 kcal/mol  (loss of hydrogen sulfide)
7. C.CC=C=NCC=S; Ea = 93.5 ± 2.1 kcal/mol, reaction energy +22.9 ± 0.6 kcal/mol  (loss of methane)